Calculated reactions (gas phase, no zero-point energy; ±0.5 kcal/mol)

reaction, barrier (kcal/mol)
C=NC(O)(Br)C=O >> Br.C=NC(=O)C=O  25.1
C=NC(O)(Br)C=O >> OC1=NCOC1Br  29.0
C=NC(O)(Br)C=O >> O=C/C(O)=N\CBr  31.1
C=NC(O)(Br)C=O >> C=N[C@@]1(Br)O[C@H]1O  47.4
C=NC(O)(Br)C=O >> OC1OCN=C1Br  53.8